Calculated reactions, lowest barriers found (electronic energies, gas phase; products apart; machine-learned potential)

Reactant: CSC(O)(F)NO
Product: CSC(=O)NO.F
Reaction energy: -26 ± 2 kJ/mol
Barrier: 91 ± 2 kJ/mol

Reactant: CSC(O)(F)NO
Product: CSNC(=O)F.O
Reaction energy: -166 ± 2 kJ/mol
Barrier: 159 ± 2 kJ/mol

Reactant: CSC(O)(F)NO
Product: CS.O=C(F)NO
Reaction energy: +1 ± 2 kJ/mol
Barrier: 177 ± 2 kJ/mol

Reactant: C=C[C@@H]1[C@@H](SC)[C@@]1(O)S
Product: C/C=C/C(SC)C(=O)S
Reaction energy: -115 ± 3 kJ/mol
Barrier: 141 ± 3 kJ/mol

Reactant: C=C[C@@H]1[C@@H](SC)[C@@]1(O)S
Product: C/C=C/C(SC)C(O)=S
Reaction energy: -101 ± 3 kJ/mol
Barrier: 144 ± 3 kJ/mol

Reactant: C=C[C@@H]1[C@@H](SC)[C@@]1(O)S
Product: C=C[C@H]1C(=S)[C@@H]1SC.O
Reaction energy: +83 ± 3 kJ/mol
Barrier: 184 ± 3 kJ/mol

Reactant: C=C[C@@H]1[C@@H](SC)[C@@]1(O)S
Product: C=CCC(SC)C(=O)S
Reaction energy: -106 ± 3 kJ/mol
Barrier: 207 ± 9 kJ/mol

Reactant: C=C[C@@H]1[C@@H](SC)[C@@]1(O)S
Product: C/C=C\C(SC)=C(/O)S
Reaction energy: -68 ± 3 kJ/mol
Barrier: 219 ± 3 kJ/mol

Reactant: C=C[C@@H]1[C@@H](SC)[C@@]1(O)S
Product: C=C[C@H]1C(=O)[C@@H]1SC.S
Reaction energy: +100 ± 3 kJ/mol
Barrier: 236 ± 3 kJ/mol

Reactant: C/C(O)=C\C(C)=C\Cl
Product: CC1=C[C@@](C)(O)[C@@H]1Cl
Reaction energy: +27 ± 2 kJ/mol
Barrier: 140 ± 2 kJ/mol

Reactant: C/C(O)=C\C(C)=C\Cl
Product: C=C(O)/C=C(/C)CCl
Reaction energy: +6 ± 2 kJ/mol
Barrier: 160 ± 2 kJ/mol

Reactant: C/C(O)=C\C(C)=C\Cl
Product: CC(=O)C/C(C)=C/Cl
Reaction energy: -37 ± 2 kJ/mol
Barrier: 238 ± 2 kJ/mol

Reactant: C/C(O)=C\C(C)=C\Cl
Product: C=C=C/C(C)=C/Cl.O
Reaction energy: +117 ± 2 kJ/mol
Barrier: 344 ± 2 kJ/mol

Reactant: CO/C(C)=C(/C)COC=S
Product: C=C(C)C(C)(OC)SC=O
Reaction energy: -34 ± 3 kJ/mol
Barrier: 92 ± 3 kJ/mol

Reactant: CO/C(C)=C(/C)COC=S
Product: C=C(C)C(C)OC.O=C=S
Reaction energy: -97 ± 3 kJ/mol
Barrier: 134 ± 3 kJ/mol

Reactant: CO/C(C)=C(/C)COC=S
Product: C=C1CO[C@@H](S)[C@]1(C)OC
Reaction energy: -8 ± 3 kJ/mol
Barrier: 184 ± 3 kJ/mol

Reactant: CO/C(C)=C(/C)COC=S
Product: C=S.CO/C(C)=C(/C)C=O
Reaction energy: +71 ± 3 kJ/mol
Barrier: 268 ± 3 kJ/mol

Reactant: CO/C(C)=C(/C)COC=S
Product: C=O.CO/C(C)=C(/C)C=S
Reaction energy: +69 ± 3 kJ/mol
Barrier: 271 ± 3 kJ/mol

Reactant: CO/C(C)=C(/C)COC=S
Product: C=C=C(C)COC=S.CO
Reaction energy: +121 ± 3 kJ/mol
Barrier: 317 ± 3 kJ/mol

Reactant: C/C(N)=C(/C)P
Product: C[C@@H]1P[C@]1(C)N
Reaction energy: +19 ± 2 kJ/mol
Barrier: 188 ± 2 kJ/mol

Reactant: C/C(N)=C(/C)P
Product: CC(=N)C(C)P
Reaction energy: -1 ± 2 kJ/mol
Barrier: 274 ± 2 kJ/mol

Reactant: C/C(N)=C(/C)P
Product: CC(=P)C(C)N
Reaction energy: +26 ± 2 kJ/mol
Barrier: 277 ± 2 kJ/mol

Reactant: C/C(N)=C(/C)P
Product: CC(=N)C(C)=P.[H][H]
Reaction energy: +130 ± 2 kJ/mol
Barrier: 306 ± 2 kJ/mol

Reactant: C/C(N)=C(/C)P
Product: C=C([NH3+])[C-](C)P
Reaction energy: +223 ± 2 kJ/mol
Barrier: 330 ± 2 kJ/mol

Reactant: C/C(N)=C(/C)P
Product: C.CC(N)=C=P
Reaction energy: +123 ± 2 kJ/mol
Barrier: 414 ± 9 kJ/mol

Reactant: C=CC(C)/C(C=O)=N/O
Product: C=CC(C)C#N.O=CO
Reaction energy: -174 ± 3 kJ/mol
Barrier: 196 ± 3 kJ/mol

Reactant: C=CC(C)/C(C=O)=N/O
Product: C=C[C@@H](C)C1=NO[C@@H]1O
Reaction energy: +56 ± 3 kJ/mol
Barrier: 222 ± 3 kJ/mol

Reactant: C=CC(C)/C(C=O)=N/O
Product: C[C@@H]1[C@H](C)[C@]1(C=O)N=O
Reaction energy: +65 ± 3 kJ/mol
Barrier: 241 ± 3 kJ/mol

Reactant: C=CC(C)/C(C=O)=N/O
Product: C[C@@H]1[C@@H](C)C1(C=O)N=O
Reaction energy: +61 ± 3 kJ/mol
Barrier: 241 ± 3 kJ/mol

Reactant: C=CC(C)/C(C=O)=N/O
Product: C=C/C(C)=C(\C=O)NO
Reaction energy: +18 ± 3 kJ/mol
Barrier: 267 ± 3 kJ/mol

Reactant: C=CC(C)/C(C=O)=N/O
Product: C[C@@H]1[C@H](C)[C@@]1(C=O)N=O
Reaction energy: +66 ± 3 kJ/mol
Barrier: 271 ± 3 kJ/mol

Reactant: C=CC(C)/C(C=O)=N/O
Product: C/C=C/COC=C=NO
Reaction energy: +146 ± 3 kJ/mol
Barrier: 276 ± 3 kJ/mol

Reactant: C=CC(C)/C(C=O)=N/O
Product: C=C[C@@H](C)[C@H](C=O)N=O
Reaction energy: +75 ± 3 kJ/mol
Barrier: 290 ± 3 kJ/mol